Isomers by computed energy, kcal/mol (gas phase, electronic energies; best shapes found; from a machine-learned potential)

| isomer | energy |
|---|---|
| O/N=C1/OCCB[C@H]2C[C@H]12 | 0.0 |
| C=C[C@H]1BCCO[C@@H]1N=O | 7.2 ± 0.7 |
| C=CB[C@H]1C[C@@H]1[C@H](O)N=O | 12.7 ± 0.7 |
| O=N/C1=C\CCBCCO1 | 16.7 ± 2.1 |
| O=N[C@H]1OCCB[C@H]2C[C@@H]21 | 17.2 ± 0.7 |
| O=NC1CC/C=B\CCO1 | 25.7 ± 0.7 |

| isomer | energy |
|---|---|
| C[C@]12CC[C@](O)(C1)C(=O)O2 | 0.0 |
| CC1=CCC(O)(C(=O)O)C1 | 5.3 ± 0.4 |
| CCC1(C)CC(=O)C(=O)O1 | 8.4 ± 0.4 |
| C=C1CCC(O)(C(=O)O)C1 | 8.4 ± 0.4 |
| CC1(C)CCC(=O)C(=O)O1 | 10.5 ± 0.4 |
| CC1(O[C]O)CCC(=O)C1 | 46.9 ± 0.4 |